Computed reactions, easiest found (gas phase, no zero-point energy; reactants and products apart; closed-shell steps only; ±0.4 kcal/mol)

{"reactant": "CC(=O)NCC=N.Cl", "reactions_kcal_mol": [{"product": "CC(O)(Cl)NCC=N", "barrier": 12.8, "reaction_energy": 8.6, "type": "addition"}, {"product": "C/C(O)=N/CC(N)Cl", "barrier": 21.5, "reaction_energy": -4.0}, {"product": "CC(=O)Cl.N=CCN", "barrier": 22.3, "reaction_energy": 15.3}]}

{"reactant": "CN(C)CC=N", "reactions_kcal_mol": [{"product": "C=CN.C=NC", "barrier": 59.6, "reaction_energy": 15.8}, {"product": "C[NH+](C)C[C-]=N", "barrier": 61.1, "reaction_energy": 59.7, "type": "[1,3] hydrogen shift"}, {"product": "CN(C)C1CN1", "barrier": 65.7, "reaction_energy": 13.5}, {"product": "CN(C)/C=C/N", "barrier": 66.3, "reaction_energy": 0.9, "type": "[1,3] hydrogen shift"}, {"product": "CN(C)CC#N.[H][H]", "barrier": 99.8, "reaction_energy": 14.8, "type": "loss of hydrogen"}]}